Isomers by computed energy, kcal/mol (gas phase, electronic energies; best shapes found; from a machine-learned potential, ±0.7 kcal/mol)

C=NC(=O)C(=C)C(=O)OC < C=C1CN=C1OC(=O)OC < C#C/C(=N\C)OC(=O)OC < C=C=C(N=C)OC(=O)OC < C=C=C=NCOC(=O)OC
0, 17, 26, 30, 32